Calculated reaction energies (gas phase, electronic energies; products apart; closed-shell steps only; machine-learned potential, ±3 kJ/mol)

CC[C:1](CNC)([CH3:2])[O:3]C>>CC[C:1](CNC)=[CH2:2].C[OH:3]
broken C1–O3, C2–H4; formed O3–H4
ΔE +80 kJ/mol

CCC(C)(OC)[CH2:1][NH:2][CH3:3]>>CCC(C)(OC)[CH3:1].[NH:2]=[CH2:3]
broken C1–N2, C3–H4; formed C1–H4
ΔE +63 kJ/mol

CC[C:1](C)(OC)[CH2:2][NH:3]C>>CC[CH:1](C)OC.C[N:3]=[CH2:2]
broken C1–C2, N3–H4; formed C1–H4
ΔE +84 kJ/mol